Calculated barriers (gas phase, no zero-point energy; relative to separate molecules; closed-shell steps only)

CO/N=C(\N)O.CPCOC=S
1. CON(C(=N)O)C(S)OCPC; barrier 145 ± 4 kJ/mol  (addition)
2. CO/N=C(/O)NSCOCPC; barrier 307 ± 4 kJ/mol  (addition)


ClCCc1ccc(Cl)cc1.[CH2-][S+](C)C
1. C[S+](C)CC1C=C(Cl)[CH-]C=C1CCCl; barrier 135 ± 4 kJ/mol  (addition)
2. [CH2-][S+](C)CC1(Cl)C=CC(CCCl)C=C1; barrier 307 ± 4 kJ/mol  (addition)
3. [CH2-][S+](C)CC1(CCCl)C=CC(Cl)C=C1; barrier 319 ± 4 kJ/mol  (addition)


CS/C(S)=C(\C)O
1. CSC(S)C(C)=O; barrier 168 ± 2 kJ/mol
2. C.C=C(O)C(=S)S; barrier 288 ± 9 kJ/mol  (loss of methane)


CC/C=C(/S)OC(=N)F
1. CCC=C=S.NC(=O)F; barrier 149 ± 3 kJ/mol
2. CCCC(=O)S.N#CF; barrier 193 ± 3 kJ/mol
3. CC/C=C(/S)NC(=O)F; barrier 202 ± 3 kJ/mol  ([1,3] shift of a group)
4. CCC=C=S.N=C(O)F; barrier 210 ± 3 kJ/mol
5. CCC=C=S.F.N=C=O; barrier 222 ± 3 kJ/mol
6. C/C=C/C(=O)S.N=CF; barrier 253 ± 3 kJ/mol


C/C(C=N)=N/CO
1. CC(=C/N)/N=C/O; barrier 118 ± 2 kJ/mol  ([1,5] hydrogen shift)
2. CC1=NCOC1N; barrier 181 ± 2 kJ/mol
3. C=C(C=N)NCO; barrier 275 ± 2 kJ/mol  ([1,3] hydrogen shift)
4. C=NC(C)=C=N.O; barrier 299 ± 2 kJ/mol  (loss of water)


Cc1occ(O)c1C
1. CC1=C(C)C(=O)CO1; barrier 275 ± 1 kJ/mol  ([1,3] hydrogen shift)
2. C=C1OCC(O)=C1C; barrier 356 ± 2 kJ/mol  ([1,5] hydrogen shift)
3. Cc1[oH+][c-]c(O)c1C; barrier 390 ± 1 kJ/mol  ([1,2] hydrogen shift)


C/C(=N/C(C)C(C)C)C(C)C
1. C/C=N\C(C)C(C)C.C=CC; barrier 295 ± 3 kJ/mol  (loss of propene)


C=CC1(S)C=C(C)CC1
1. C=CC1=CCC(C)=C1.S; barrier 210 ± 9 kJ/mol  (loss of hydrogen sulfide)
2. C=C[C@@]12CC[C@@H](C)[C@@H]1S2; barrier 241 ± 3 kJ/mol
3. C=C1CC[C@@]2(S)[C@H](C)[C@@H]12; barrier 301 ± 3 kJ/mol
4. C=CC(=S)/C=C(/C)CC; barrier 314 ± 3 kJ/mol